Easiest reactions found, calculated (gas phase, electronic energies; reactants and products apart; ±0.6 kcal/mol)

CC(O)/C=C\F.CC1=CNC1=S
1. CC1=C2N[C@@H]1[C@@H](F)[C@@H]([C@H](C)O)S2; reaction energy +2.8 kcal/mol, Ea = 31.9 kcal/mol
2. C[C@@H](O)C[C@@H](F)[C@@]1(C)C=NC1=S; reaction energy -31.9 kcal/mol, Ea = 32.6 kcal/mol
3. C[C@@H](O)C[C@H](F)[C@]1(C)C=NC1=S; reaction energy -30.0 kcal/mol, Ea = 34.2 kcal/mol
C=C1CC(=N)CC1(C)N
1. C=C(N)CC(=C)C(C)=N; reaction energy +8.8 kcal/mol, Ea = 46.5 kcal/mol
2. C=C1CC(=N)C=C1C.N; reaction energy +4.9 kcal/mol, Ea = 59.3 kcal/mol
3. C=C1CC(=N)CC1=C.N; reaction energy +16.8 kcal/mol, Ea = 75.3 kcal/mol
4. C=C(CC(C)=N)C(C)=N; reaction energy +6.4 kcal/mol, Ea = 93.9 kcal/mol
5. C=CCC(=N)CC(C)=N; reaction energy +10.8 kcal/mol, Ea = 98.7 kcal/mol
C=COC1(C)C=N1
1. CC1=NC1CC=O; reaction energy -18.9 kcal/mol, Ea = 30.2 kcal/mol
2. CC1=CN1CC=O; reaction energy +22.1 kcal/mol, Ea = 46.2 kcal/mol
3. C=C=O.CC1=NC1; reaction energy +4.8 kcal/mol, Ea = 48.8 kcal/mol
4. CC1=C=N1.CC=O; reaction energy +33.7 kcal/mol, Ea = 55.3 kcal/mol
5. C=C1C=N1.CC=O; reaction energy +19.9 kcal/mol, Ea = 58.1 kcal/mol